Computed barriers and reaction energies (gas phase, electronic energies; products apart; from a machine-learned potential)

reactant: C[P:1]1[CH2:2][CH:3](CO)[S:4]1
product: C[P:1]=[S:4].OC[CH:3]=[CH2:2]
bonds: broken P1–C2, C3–S4
reaction energy: +113 ± 2 kJ/mol
barrier: 164 ± 2 kJ/mol

reactant: C[P:1]1CC(C[OH:2])[S:3]1
product: C[P:1]1CC([SH:3])C[O:2]1
bonds: broken P1–S3, O2–H4; formed P1–O2, S3–H4
reaction energy: -34 ± 2 kJ/mol
barrier: 223 ± 2 kJ/mol

reactant: OCC1C[P:2]([CH3:1])[S:3]1
product: OCC(C[P:2]=[CH2:1])[SH:3]
bonds: broken C1–H4, P2–S3; formed S3–H4
reaction energy: +99 ± 2 kJ/mol
barrier: 243 ± 9 kJ/mol

reactant: C[P:1]1C[CH:2](CO)[S:3]1
product: C[PH:1]C[C:2](CO)=[S:3]
bonds: broken P1–S3, C2–H4; formed P1–H4
reaction energy: +71 ± 2 kJ/mol
barrier: 297 ± 2 kJ/mol

reactant: CP1C[CH:1]([CH2:2][OH:3])S1
product: CP1C[C:1](=[CH2:2])S1.[OH2:3]
bonds: broken C1–H4, C2–O3; formed O3–H4
reaction energy: +44 ± 2 kJ/mol
barrier: 318 ± 2 kJ/mol

reactant: CP1S[CH:2]([CH2:3][OH:4])[CH2:1]1
product: CP1S[CH:2]([OH:4])[CH2:3][CH2:1]1
bonds: broken C1–C2, C3–O4; formed C1–C3, C2–O4
reaction energy: -50 ± 2 kJ/mol
barrier: 408 ± 2 kJ/mol